Computed reactions, easiest found (gas phase, no zero-point energy; products apart; ±0.6 kcal/mol)

# C=C1C(CO)SCN1C

| product | barrier (kcal/mol) | reaction energy (kcal/mol) | kind |
|---|---|---|---|
| C=O.CC1=CSCN1C | 36.8 | 21.1 | loss of formaldehyde |
| C=C(C(=S)CO)N(C)C | 69.8 | 15.3 |  |
| C=C1SCN(C)C1=C.O | 73.2 | 9.9 | loss of water |
| C/C(=C/CO)N(C)C=S | 73.4 | 1.8 |  |
| C=C1CSCN1C.C=O | 92.5 | 22.5 | loss of formaldehyde |
| CN1CS[C@H]2COC[C@@H]21 | 93.0 | 8.9 |  |